[R]CS with methanethiolate (hydrogen transfer between molecules): calculated barriers for 10 substituents R (electronic energies, gas phase; relative to the pair in contact; lowest routes found; ±0.5 kcal/mol)

R = 4-aminophenyl: C[S-].Nc1ccc(CS)cc1 → CS.Nc1ccc(C[S-])cc1

barrier, kcal/mol
C[S-].SCC1CCC1 → CS.[S-]CC1CCC1: 0
CC(C)(C)CS.C[S-] → CC(C)(C)C[S-].CS: 0
C[S-].Nc1ccc(CS)cc1 → CS.Nc1ccc(C[S-])cc1: 0
C[S-].SCCCl → CS.[S-]CCCl: 0
C[S-].SCC1CC1 → CS.[S-]CC1CC1: 1
CCS.C[S-] → CC[S-].CS: 1
CCCS.C[S-] → CCC[S-].CS: 1
C[S-].FCCS → CS.FCC[S-]: 1
CC(=O)NCS.C[S-] → CC(=O)NC[S-].CS: 3
C[S-].OB(O)CS → CS.OB(O)C[S-]: 7